Calculated reactions, lowest barriers found (gas phase, electronic energies; products apart; closed-shell steps only)

Reactant: CC1(C)CCC1NS
Product: C=C(C)C.C=CNS
Barrier: 75 ± 2 kcal/mol
Reaction energy: +19 ± 1 kcal/mol